[1,2] hydrogen shift: 6 computed examples (gas phase, no zero-point energy; closed-shell steps only; from a machine-learned potential, ±2 kJ/mol)

(barrier, reaction energy; kJ/mol)
[SH+]=Cc1ccccc1 | [SH2+][C]c1ccccc1 | 399 | 306
CN(O)/C=C1/CN1 | CN(O)[C]C1CN1 | 264 | 32
CN1OC12N=CCO2 | CN1OC12N[C]CO2 | 331 | 139
O=C(Cl)N1C=CSC=C1 | O=C(Cl)N1[C]CSC=C1 | 277 | 188
C/C(=C\OC(C)C)[SiH2]S | CC(C)O[C]C(C)[SiH2]S | 279 | 178
C=C1NC=CC1(C)N | C=C1N[C]CC1(C)N | 267 | 127